Easiest reactions found, calculated (electronic energies, gas phase; reactants and products apart; closed-shell steps only; machine-learned potential)

Reactions of C#CC(C)NCO

| product | reaction energy (eV) | barrier (eV) | kind |
|---|---|---|---|
| C#CC(C)N.C=O | 0.73 ± 0.02 | 1.83 ± 0.02 | loss of formaldehyde |
| C=C=CC.N=CO | 0.02 ± 0.02 | 1.88 ± 0.02 |  |
| C=C1OCNC1C | -1.25 ± 0.02 | 2.55 ± 0.02 |  |
| C#CC(C)N=C.O | 0.48 ± 0.02 | 2.56 ± 0.02 | loss of water |
| C=N.CC=C=CO | 0.81 ± 0.02 | 2.66 ± 0.02 |  |
| C#CC=C.NCO | 0.73 ± 0.02 | 3.17 ± 0.02 |  |
| CC1C=COCN1 | -1.30 ± 0.02 | 3.41 ± 0.02 |  |

---

Reactions of CSc1ccccn1.[CH2-][S+](C)C

| product | reaction energy (eV) | barrier (eV) | kind |
|---|---|---|---|
| CSC1=CC=CC(C[S+](C)C)[N-]1 | 0.36 ± 0.04 | 0.86 ± 0.04 | addition |

---

Reactions of C#CC1=CN1.C=C1CCO1

| product | reaction energy (eV) | barrier (eV) | kind |
|---|---|---|---|
| C#C[C@]12N[C@H]1C[C@]21CCO1 | -2.60 ± 0.03 | 0.62 ± 0.04 | [2+2] cycloaddition |
| C#CC1(CC2=CCO2)CN1 | -2.48 ± 0.03 | 0.77 ± 0.03 | addition |

---

Reactions of CSc1ccc(N)cc1C

| product | reaction energy (eV) | barrier (eV) | kind |
|---|---|---|---|
| C.C=C1C=C(N)C=CC1=S | 1.53 ± 0.03 | 3.14 ± 0.09 | loss of methane |
| CSC1=CCC(=N)C=C1C | 1.16 ± 0.03 | 3.48 ± 0.03 | hydrogen shift |

---

Reactions of CC(=C=S)N=O.CC(C)(Cl)CF

| product | reaction energy (eV) | barrier (eV) | kind |
|---|---|---|---|
| C/C(=N/O)C(=S)C(F)C(C)(C)Cl | -1.53 ± 0.04 | 2.15 ± 0.04 | addition |
| CC(=C=S)N(O)C(F)C(C)(C)Cl | -0.65 ± 0.04 | 2.24 ± 0.09 | addition |

---

Reactions of C=C1[C@H](N)O[C@H]1/C=C/C

| product | reaction energy (eV) | barrier (eV) | kind |
|---|---|---|---|
| C=C(C=N)C(O)/C=C/C | -0.52 ± 0.03 | 1.70 ± 0.03 |  |
| C=C[C@H]1[C@@H]2O[C@@H](N)[C@]12C | 0.53 ± 0.03 | 2.73 ± 0.03 |  |
| C#CC(N)O/C=C/CC | 0.80 ± 0.03 | 2.90 ± 0.03 |  |
| C=C/C=C/C(=C)C(N)O | -0.56 ± 0.03 | 3.23 ± 0.03 |  |

---

Reactions of C=C[C@H](C)O[C@H](C)[SiH3]

| product | reaction energy (eV) | barrier (eV) | kind |
|---|---|---|---|
| C/C=C/C.CC(=O)[SiH3] | 0.16 ± 0.02 | 1.77 ± 0.02 |  |
| C[C@H]1CC[SiH2][C@@H](C)O1 | -1.23 ± 0.02 | 2.16 ± 0.02 |  |
| C[C@H]1O[C@@H](C)[C@H](C)[SiH2]1 | -1.09 ± 0.02 | 2.35 ± 0.02 |  |
| C=CC(C)O[SiH2]CC | -1.83 ± 0.02 | 2.53 ± 0.02 |  |
| C=CC=C.CC(O)[SiH3] | 0.67 ± 0.02 | 2.84 ± 0.02 | loss of butadiene |
| C=CC(C)O.C=C[SiH3] | 0.57 ± 0.02 | 2.86 ± 0.02 |  |
| C[C@H]1[C@H](C)O[C@]1(C)[SiH3] | -0.22 ± 0.02 | 3.80 ± 0.03 |  |
| C[C@@H]1C[C@H]([SiH3])O[C@H]1C | -0.88 ± 0.02 | 3.90 ± 0.03 |  |

---

Reactions of CC1(C)OCCCC1O

| product | reaction energy (eV) | barrier (eV) | kind |
|---|---|---|---|
| CC(C)(O)C1CCCO1 | 0.01 ± 0.02 | 3.60 ± 0.02 |  |
| CCCOC(C)(C)C=O | 0.51 ± 0.02 | 3.88 ± 0.02 |  |
| C.C=C1OCCCC1O | 1.01 ± 0.02 | 4.01 ± 0.09 | loss of methane |
| CC(C)C(O)CCC=O | 0.19 ± 0.02 | 4.02 ± 0.09 |  |
| CC(C)OCCCC=O | 0.53 ± 0.02 | 4.07 ± 0.02 |  |
| CCCCC(O)C(C)=O | -0.13 ± 0.02 | 4.73 ± 0.09 |  |